Computed reactions, easiest found (gas phase, electronic energies; reactants and products apart; closed-shell steps only; machine-learned potential)

COOC1(F)OCO1
* C=O.COOC(=O)F, ΔE = -0.13 ± 0.02 eV, Ea = 1.75 ± 0.02 eV  (retro-[2+2] cycloaddition)
* C=O.OC1(F)OCO1, ΔE = -2.08 ± 0.02 eV, Ea = 2.76 ± 0.02 eV  (loss of formaldehyde)
* COOC(=O)OCF, ΔE = -1.01 ± 0.02 eV, Ea = 3.62 ± 0.03 eV

O=C(F)OCS.O=C=C=C=CCl
* O=C(F)OCSC(=O)C=C=CCl, ΔE = -1.70 ± 0.04 eV, Ea = 1.08 ± 0.04 eV  (addition)
* O=C(F)OCSC(=O)C#CCCl, ΔE = -1.52 ± 0.04 eV, Ea = 1.28 ± 0.04 eV  (addition)
* O=C=C(C#CCl)C(O)(F)OCS, ΔE = -0.12 ± 0.04 eV, Ea = 1.83 ± 0.04 eV  (addition)
* O=C(C#CC(Cl)C(=O)F)OCS, ΔE = -1.32 ± 0.04 eV, Ea = 2.07 ± 0.04 eV
* O=C1C#C[C@H](Cl)O[C@]1(F)OCS, ΔE = 1.03 ± 0.04 eV, Ea = 2.09 ± 0.04 eV  ([4+2] cycloaddition)
* O=C1C#C[C@H](Cl)O[C@@]1(F)OCS, ΔE = 1.05 ± 0.04 eV, Ea = 2.13 ± 0.04 eV  ([4+2] cycloaddition)
* FC1(OCS)OC#C/C(=C/Cl)O1, ΔE = 2.05 ± 0.04 eV, Ea = 2.21 ± 0.04 eV  ([4+2] cycloaddition)

N=C=NC=O.O=C=C1CC1P
* N=C(N=C=O)[C@]1(C=O)C[C@H]1P, ΔE = -2.12 ± 0.03 eV, Ea = 0.65 ± 0.03 eV  (addition)
* N=C1N=CO[C@]2(C[C@H]2P)C1=O, ΔE = -1.61 ± 0.03 eV, Ea = 1.83 ± 0.03 eV  ([4+2] cycloaddition)

C=CS(=O)(=O)CCBr
* C=CS(=O)(O)=CCBr, ΔE = 1.78 ± 0.02 eV, Ea = 2.52 ± 0.02 eV  ([1,3] hydrogen shift)
* Br.C=CS(=O)(=O)C=C, ΔE = 0.97 ± 0.03 eV, Ea = 2.76 ± 0.02 eV  (loss of hydrogen bromide)
* C=C=S(=O)(O)CCBr, ΔE = 2.52 ± 0.02 eV, Ea = 2.93 ± 0.02 eV  ([1,3] hydrogen shift)
* C[C@H]1[C@@H](CBr)S1(=O)=O, ΔE = 0.54 ± 0.02 eV, Ea = 3.51 ± 0.09 eV

C/C=C(\C)CC[SiH3]
* C[C@H]1CC[SiH2][C@@H]1C, ΔE = -0.87 ± 0.02 eV, Ea = 2.49 ± 0.02 eV
* C=C(C)CC.C=[SiH2], ΔE = 1.81 ± 0.02 eV, Ea = 2.75 ± 0.02 eV

CC1CN1C#CC#CCl
* C=CCN=C=CC#CCl, ΔE = -0.78 ± 0.03 eV, Ea = 1.31 ± 0.03 eV
* C=CCNC#CC#CCl, ΔE = -0.36 ± 0.03 eV, Ea = 2.51 ± 0.03 eV
* C=C(C)N=C=CC#CCl, ΔE = -1.01 ± 0.03 eV, Ea = 3.40 ± 0.09 eV
* C[C@H]1[C@H]2C(=C=C=CCl)N12, ΔE = 0.37 ± 0.03 eV, Ea = 3.49 ± 0.03 eV